[1,5] hydrogen shift, calculated reaction energy (gas phase, no zero-point energy; closed-shell steps only; machine-learned potential, ±0.6 kcal/mol)

(reaction energy; kcal/mol)
- [O-]CC(Cl)c1ccc(C(F)(F)F)cc1 → OCC(Cl)c1[c-]cc(C(F)(F)F)cc1: 10.7
- [O-]CC(Cl)c1ccco1 → OCC(Cl)c1[c-]cco1: 9.9
- [O-]CC(Cl)c1cccs1 → OCC(Cl)c1[c-]ccs1: 11.7
- [O-]CC(Cl)c1ccncc1 → OCC(Cl)C1=C=C[N-]C=C1: 13.8
- C=C(C)C(=O)C1=C(N)C1 → C=C(C)/C(O)=C1\CC1=N: 6.4
- N#CC#C/C=C(/N)O → N#CC=C=CC(N)=O: -11.7
- C/N=C(\C#CN)N(C)C → C=NC(=C=CN)N(C)C: 7.2
- NBC1=C[SiH2]C(Br)N=C1 → NBC1=CN=C(Br)[SiH2]C1: -5.9
- CC(=O)/[O+]=C(C)/C=C\CCl → CC(=O)[OH+]/C(C)=C\C=C\Cl: 21.0
- C=C(C)C1=CC=CCBC1 → C=C(C)C1=CBCCC=C1: 2.2
- CN/C(=C\C#CO)CCO → C/N=C(/C=C=CO)CCO: -7.5
- C=C/C(=N\CC)OCC → C/C=N\C(=C/C)OCC: 6.7
- COC=C=C/C=C(\C)[SiH3] → COC#C/C=C\C(C)[SiH3]: 9.1
- C1=NCCN2CC=C12 → C1=NC=C2CCN2C1: -6.9
- N#CC#C/C=C(/N)O → N#CC=C=CC(=N)O: 0.2